Calculated reactions, lowest barriers found (electronic energies, gas phase; reactants and products apart; closed-shell steps only)

**CNN=C=C=N.C[Si](C)(O)NS**
  CNNC(=C=N)SN[Si](C)(C)O   Ea = 118 ± 9 kJ/mol, energy change -115 ± 4 kJ/mol  (addition)
**CN(C)OC(=S)/C=C\O**
  CN(C)O/C(S)=C/C=O   Ea = 36 ± 3 kJ/mol, energy change 30 ± 3 kJ/mol  ([1,5] hydrogen shift)
  C=NC.O=C(S)/C=C\O   Ea = 184 ± 3 kJ/mol, energy change -90 ± 3 kJ/mol
**C=C(C)C(N)(N)C(C)C#N**
  CC=C=NCC(C)=C(N)N   Ea = 193 ± 3 kJ/mol, energy change 111 ± 3 kJ/mol  ([3,3] sigmatropic shift)
  C=C1CC(=N)C(C)C1(N)N   Ea = 334 ± 3 kJ/mol, energy change 3 ± 3 kJ/mol
  C=C(C)[C@@]1(N)NC(=N)[C@@H]1C   Ea = 375 ± 3 kJ/mol, energy change 56 ± 3 kJ/mol
  CC1=CC(=N)C(C)C1(N)N   Ea = 413 ± 3 kJ/mol, energy change -24 ± 3 kJ/mol
  CC1=C(N)C(C)C(N)=NC1   Ea = 462 ± 3 kJ/mol, energy change -42 ± 3 kJ/mol
**C=COCCP.PC1CO1**
  C[C@@H](OCCP)P[C@H]1CO1   Ea = 173 ± 3 kJ/mol, energy change -99 ± 3 kJ/mol  (addition)
  PCCOCCPC1CO1   Ea = 234 ± 3 kJ/mol, energy change -104 ± 3 kJ/mol  (addition)
**C=C=C=C(F)CC1SC1=C**
  C=C=C=C(F)C/C=C1\CS1   Ea = 161 ± 10 kJ/mol, energy change 6 ± 3 kJ/mol  ([1,3] shift of a group)
  C=C=C=C(F)CC(S)=C=C   Ea = 282 ± 9 kJ/mol, energy change 34 ± 3 kJ/mol
  C=C=C=C=CC1SC1=C.F   Ea = 306 ± 3 kJ/mol, energy change 76 ± 3 kJ/mol  (loss of hydrogen fluoride)
  C#CC(S)CC(F)=C=C=C   Ea = 318 ± 3 kJ/mol, energy change 49 ± 3 kJ/mol
**C#CC(=C=NC)C(=N)CCC**
  C=C=C=C=NC.CCCC#N   Ea = 206 ± 3 kJ/mol, energy change 64 ± 3 kJ/mol
  C#CC1(/C=N/C)N=C1CCC   Ea = 247 ± 9 kJ/mol, energy change 72 ± 3 kJ/mol
  C=C1C(=C=NC)C(=N)CC1C   Ea = 343 ± 9 kJ/mol, energy change -132 ± 3 kJ/mol
**C=C(C)/C(NS)=C(\C)O**
  C=C(C)C(=N)C(C)=O.S   Ea = 136 ± 3 kJ/mol, energy change -8 ± 3 kJ/mol  (loss of hydrogen sulfide)
  C=C(O)C(NS)=C(C)C   Ea = 169 ± 3 kJ/mol, energy change 17 ± 3 kJ/mol  ([1,5] hydrogen shift)
  C=C(C)C([NH2+][S-])C(C)=O   Ea = 194 ± 3 kJ/mol, energy change 22 ± 3 kJ/mol
  C/C(O)=C1/NSCC1C   Ea = 264 ± 9 kJ/mol, energy change -63 ± 3 kJ/mol
**CC1=NC(C=O)OC1**
  CC1=CO[C@@H]2[C@H](O)N12   Ea = 214 ± 2 kJ/mol, energy change 117 ± 2 kJ/mol
  C=C1CO[C@@H]2[C@H](O)N12   Ea = 230 ± 3 kJ/mol, energy change 134 ± 2 kJ/mol
  C=O.Cc1cocn1   Ea = 235 ± 3 kJ/mol, energy change 39 ± 2 kJ/mol  (loss of formaldehyde)
  CC(C=O)/N=C\C=O   Ea = 239 ± 3 kJ/mol, energy change 55 ± 2 kJ/mol
  CC(C=O)/N=C/C=O   Ea = 255 ± 2 kJ/mol, energy change 33 ± 2 kJ/mol
  CC1=N/C(=C\O)OC1   Ea = 301 ± 2 kJ/mol, energy change 9 ± 2 kJ/mol  ([1,3] hydrogen shift)
  C=C1COC(C=O)N1   Ea = 325 ± 2 kJ/mol, energy change 45 ± 2 kJ/mol  ([1,3] hydrogen shift)
  C=C(CO)/N=C\C=O   Ea = 455 ± 2 kJ/mol, energy change 85 ± 2 kJ/mol
**C/N=C(/CF)C(C)(C)N**
  CN/C(=C/F)C(C)(C)N   Ea = 259 ± 3 kJ/mol, energy change 1 ± 3 kJ/mol  ([1,3] hydrogen shift)
  C.C=N/C(CF)=C(\C)N   Ea = 307 ± 3 kJ/mol, energy change 43 ± 3 kJ/mol  (loss of methane)
**C=C(CC)C1=CC(=S)C1=C=O**
  C=C(CC)C(=C=C=O)C=C=S   Ea = 81 ± 3 kJ/mol, energy change 37 ± 3 kJ/mol  (ring opening)
**C=C1CCCSC1(N)O**
  C=C(CCCS)C(N)=O   Ea = 128 ± 3 kJ/mol, energy change -24 ± 3 kJ/mol
  C=C(CCCS)C(=N)O   Ea = 170 ± 3 kJ/mol, energy change 23 ± 3 kJ/mol
  C/C(CCC=S)=C(\N)O   Ea = 194 ± 3 kJ/mol, energy change 58 ± 3 kJ/mol
  C=C1CCCSC1=N.O   Ea = 207 ± 3 kJ/mol, energy change 42 ± 3 kJ/mol  (loss of water)
  C=CCCCSC(N)=O   Ea = 317 ± 3 kJ/mol, energy change -33 ± 3 kJ/mol
  C=CCC(=C)C(N)(O)S   Ea = 344 ± 9 kJ/mol, energy change 93 ± 3 kJ/mol
**CN[C@@](O)(C(C)=N)[C@H](C)O**
  CC(=N)C(=O)C(C)O.CN   Ea = 167 ± 3 kJ/mol, energy change 62 ± 3 kJ/mol  (loss of methylamine)
  C/N=C(\C(C)=N)C(C)O.O   Ea = 252 ± 3 kJ/mol, energy change 62 ± 3 kJ/mol  (loss of water)
  C=CO.CN/C(O)=C(/C)N   Ea = 285 ± 3 kJ/mol, energy change 141 ± 3 kJ/mol
  C=C(N)[C@](O)(NC)[C@H](C)O   Ea = 324 ± 3 kJ/mol, energy change 24 ± 3 kJ/mol  ([1,3] hydrogen shift)
  CCO.CNC(=O)C(C)=N   Ea = 334 ± 3 kJ/mol, energy change 3 ± 3 kJ/mol  (loss of ethanol)
  CC=O.CNC(O)C(C)=N   Ea = 398 ± 3 kJ/mol, energy change 94 ± 3 kJ/mol  (loss of acetaldehyde)